Easiest reactions found, calculated (gas phase, electronic energies; reactants and products apart; closed-shell steps only)

reaction, barrier, reaction energy (kcal/mol)
C/C(=N\C1NS1)C(F)(Cl)Cl >> C/C(=N\C=[NH+]/[S-])C(F)(Cl)Cl  27.3 ± 0.7  -4.4 ± 0.7
C/C(=N\C1NS1)C(F)(Cl)Cl >> C=C(/N=C\[NH2+][S-])C(F)(Cl)Cl  48.9 ± 0.7  15.3 ± 0.7
C/C(=N\C1NS1)C(F)(Cl)Cl >> C/C(=N\C(=N)S)C(F)(Cl)Cl  50.1 ± 2.1  -22.7 ± 0.7
S=C(Cl)C1OCCNO1 >> O=NCCO/C=C(\S)Cl  39.7 ± 0.7  21.8 ± 0.6
S=C(Cl)C1OCCNO1 >> [SH+]=C(Cl)C1OCC[N-]O1  50.3 ± 2.1  48.3 ± 2.1
S=C(Cl)C1OCCNO1 >> Cl.S=C=C1OCCNO1  58.5 ± 0.7  31.4 ± 0.6
S=C(Cl)C1OCCNO1 >> N=CCOC(O)C(=S)Cl  60.9 ± 2.1  -28.2 ± 0.6
S=C(Cl)C1OCCNO1 >> S/C(Cl)=C1\OCCNO1  69.9 ± 0.6  6.5 ± 0.6
S=C(Cl)C1OCCNO1 >> S[C@@]1(Cl)[C@H]2OCCN1O2  79.1 ± 0.6  11.6 ± 0.6
C/C=C/C(C)CN(C)OC >> C/C=C/C(C)CNC.C=O  57.3 ± 2.1  -15.8 ± 0.7
C/C=C/C(C)CN(C)OC >> C=NCC(C)/C=C/C.CO  59.3 ± 0.7  -15.0 ± 0.7
C/N=C1\OCC(C)CP1 >> CN=C=[PH]1CC(C)CO1  53.5 ± 0.6  49.8 ± 0.6
CC(/C=C/S)=C\SCO >> CC1=C[C@@H](S)[C@@H]1SCO  36.1 ± 0.6  8.8 ± 0.6
CC(/C=C/S)=C\SCO >> C=O.CC(C=S)/C=C/S  42.4 ± 0.6  25.6 ± 0.6
CC(/C=C/S)=C\SCO >> C/C(=C\SCO)CC=S  59.1 ± 0.6  4.1 ± 0.6
CC(/C=C/S)=C\SCO >> C/C(=C\CS)[CH-]/[S+]=C\O  91.8 ± 2.1  35.5 ± 0.6
C#CPC1CSC(C)=C1NC >> C=C=P.CNc1ccsc1C  43.1 ± 0.8  6.4 ± 0.8
C#CPC1CSC(C)=C1NC >> C#CP/C(C)=C(\NC)C(C)=S  78.9 ± 0.8  15.4 ± 0.8
[BH3-]O[N+](=O)/C=C/S(C)=O >> BO/[N+]([O-])=C\CS(C)=O  18.4 ± 0.7  -41.3 ± 0.7
[BH3-]O[N+](=O)/C=C/S(C)=O >> [BH3-]O/[N+]([O-])=C\C=S(=C)=[OH+]  56.4 ± 0.6  30.1 ± 0.7
CB1CS1.CCB(C)C=O >> CBSC[B-](C)(C#[O+])CC  15.2 ± 0.7  -34.8 ± 0.7
C/C=N/OCBr.N#CC1(O)CC1 >> C=CN(OCBr)C(=N)C1(O)CC1  44.1 ± 0.8  3.4 ± 0.8
CN1C(Br)C1(C)C >> C/N=C/C(C)(C)Br  38.3 ± 0.6  -18.8 ± 0.5
CN1C(Br)C1(C)C >> CBr.CC1(C)C=N1  61.2 ± 0.7  25.0 ± 0.5
CN1C(Br)C1(C)C >> C=NC(C)(C)CBr  61.8 ± 2.1  -14.3 ± 0.5
CN1C(Br)C1(C)C >> C=NC(Br)C(C)C  62.8 ± 2.1  -15.2 ± 0.5
N=C1C=COC1.NC1(C=O)CO1 >> N[C@@]1([C@H](O)Nc2ccoc2)CO1  22.0 ± 0.8  -22.2 ± 0.8
N=C1C=COC1.NC1(C=O)CO1 >> N[C@@]1([C@H](O)NC2=C=COC2)CO1  25.1 ± 0.8  21.5 ± 0.8
N=C1C=COC1.NC1(C=O)CO1 >> N[C@@]1([C@H]2NC3=C[C@@H](OC3)O2)CO1  45.8 ± 0.8  40.5 ± 0.8
CCO/C=C/S.CN(C)SC#N >> CCOC(C=S)C(=N)SN(C)C  28.4 ± 0.8  -9.4 ± 0.8